Computed reactions and their energies (gas phase, electronic energies; products apart, ions in contact; closed-shell steps only; ±0.6 kcal/mol)

Reactions of C=C=NN(C)CCBr
→ C=NCCBr.CC#N: energy change -31.1 kcal/mol
→ C/N=C\CBr.CC#N: energy change -29.3 kcal/mol
→ Br.C=C=NN(C)C=C: energy change 18.5 kcal/mol
→ CC1=NN(C)CC1Br: energy change -37.4 kcal/mol

* * *

Reactions of CC[N+](C)(C)C[Si](C)(C)C
→ C=C.C[NH+](C)C[Si](C)(C)C: energy change 18.8 kcal/mol
→ C.CC[N+](C)(C)C=[Si](C)C: energy change 44.2 kcal/mol
→ CC.C[N+](C)=C[Si](C)(C)C: energy change 12.1 kcal/mol